Calculated start, saddle point and product (gas phase, no zero-point energy; from a machine-learned potential, ±3 kJ/mol)

CCC(C)(P)SC(C)=O → CC(O)=S.CCC(C)=P

22
reactant, positions in Å
C -1.688 1.804 -1.216
C -1.174 0.747 -0.243
C 0.358 0.620 -0.182
C 1.003 1.943 0.243
P 1.085 0.173 -1.849
S 0.828 -0.530 1.160
C 0.117 -2.093 0.735
C 0.463 -3.165 1.738
O -0.555 -2.307 -0.245
H -1.377 2.808 -0.932
H -2.776 1.787 -1.228
H -1.340 1.619 -2.231
H -1.595 -0.223 -0.501
H -1.516 0.987 0.767
H 0.555 2.304 1.172
H 0.855 2.697 -0.528
H 2.075 1.827 0.398
H 0.757 -1.196 -1.861
H 2.401 -0.030 -1.380
H 1.146 -3.866 1.261
H 0.932 -2.760 2.631
H -0.447 -3.699 2.002

22
transition state, 164 kJ/mol above the reactant
C -1.723 2.089 -1.207
C -1.234 0.955 -0.306
C 0.271 0.745 -0.399
C 1.092 1.872 0.186
P 0.798 -0.029 -1.907
S 0.507 -0.609 1.401
C 0.396 -2.168 0.793
C 0.537 -3.329 1.723
O 0.174 -2.479 -0.429
H -1.258 3.037 -0.942
H -2.800 2.204 -1.098
H -1.500 1.880 -2.252
H -1.743 0.029 -0.581
H -1.501 1.175 0.729
H 0.728 2.162 1.174
H 1.011 2.735 -0.475
H 2.142 1.600 0.256
H 0.349 -1.630 -1.095
H 2.191 0.075 -1.674
H 1.219 -4.056 1.286
H 0.890 -3.005 2.697
H -0.438 -3.804 1.831

22
product, 69 kJ/mol relative to the reactant
C -1.757 2.306 -1.424
C -1.156 0.984 -0.947
C 0.325 0.890 -1.208
C 1.188 1.845 -0.444
P 0.860 -0.260 -2.314
S 0.520 -0.692 2.430
C 0.384 -2.163 1.739
C 0.375 -3.465 2.470
O 0.261 -2.359 0.428
H -1.348 3.154 -0.878
H -2.836 2.306 -1.278
H -1.556 2.454 -2.485
H -1.668 0.157 -1.442
H -1.321 0.874 0.130
H 1.051 1.672 0.626
H 0.892 2.876 -0.648
H 2.240 1.731 -0.687
H 0.306 -1.503 -0.031
H 2.247 0.025 -2.220
H 1.130 -4.121 2.040
H 0.562 -3.315 3.526
H -0.594 -3.945 2.331

Bond lengths, start to saddle to product (Å; atoms in order): C3–S6 1.83, 2.27, 3.97; P5–H18 1.41, 1.85, 2.66; O9–H18 2.36, 1.09, 0.97


C#CC(=O)/C=C(/C)C1(F)CO1 → C#CC(=O)C1OCC(F)=C1C ([1,3] shift of a group)

18
reactant, positions in Å
C -2.224 2.780 1.487
C -1.204 2.380 0.982
C 0.025 1.858 0.397
O 0.661 2.491 -0.415
C 0.455 0.536 0.928
C 0.774 -0.530 0.191
C 1.292 -1.804 0.784
C 0.582 -0.569 -1.285
F 1.761 -0.770 -1.935
C -0.617 -1.096 -1.927
O -0.270 0.315 -1.908
H -3.121 3.155 1.916
H 0.505 0.466 2.009
H 1.381 -1.720 1.864
H 0.630 -2.639 0.548
H 2.271 -2.037 0.368
H -0.513 -1.567 -2.893
H -1.481 -1.352 -1.330

18
transition state, 219 kJ/mol above the reactant
C -2.094 2.968 1.199
C -1.137 2.399 0.737
C 0.050 1.708 0.254
O 0.907 2.268 -0.393
C 0.268 0.345 0.822
C 0.786 -0.734 0.159
C 1.728 -1.699 0.842
C 0.403 -1.051 -1.152
F 1.291 -1.669 -1.909
C -0.927 -0.778 -1.742
O -1.102 0.512 -1.356
H -2.940 3.483 1.583
H 0.253 0.314 1.910
H 1.649 -1.582 1.920
H 1.521 -2.733 0.578
H 2.754 -1.473 0.555
H -0.824 -0.883 -2.831
H -1.683 -1.497 -1.392

18
product, -67 kJ/mol relative to the reactant
C -1.571 3.406 0.865
C -0.761 2.571 0.544
C 0.197 1.531 0.208
O 1.302 1.785 -0.214
C -0.307 0.102 0.421
C 0.699 -0.945 0.050
C 1.986 -1.166 0.762
C 0.195 -1.590 -0.990
F 0.753 -2.602 -1.653
C -1.142 -1.088 -1.413
O -1.436 -0.085 -0.443
H -2.274 4.153 1.137
H -0.647 0.012 1.459
H 1.811 -1.372 1.819
H 2.517 -2.013 0.332
H 2.618 -0.282 0.690
H -1.126 -0.658 -2.417
H -1.909 -1.864 -1.374

Bond lengths, start to saddle to product (Å; atoms in order): C8–O11 1.38, 2.18, 2.29; C5–O11 2.94, 2.58, 1.43